Easiest reactions found, calculated (electronic energies, gas phase; products in contact)

product, reaction energy, barrier (kJ/mol)

**COCC/C(C)=C1/C=CC=[S+]1**
C=[O+]CCC(C)c1cccs1	+96 ± 3	111 ± 3  ([1,5] hydrogen shift)
C=C(C)c1ccc[s+]1C.C=O	+104 ± 3	385 ± 9  (loss of formaldehyde)
C.C/C(CC=O)=C1\C=CC=[S+]1	+19 ± 3	438 ± 3  (loss of methane)

**C=C/C(=C/O)C(C)=O**
C=C/C(C=O)=C(\C)O	+3 ± 1	15 ± 1  ([1,5] hydrogen shift)
CC(=O)C1=CCC1O	+76 ± 1	193 ± 1  (ring closure (ring of 4))
C=CC(C=O)C(C)=O	+30 ± 1	277 ± 1  ([1,3] hydrogen shift)